Isomers, calculated energies in kcal/mol (gas phase, no zero-point energy; best shapes found; ±0.6 kcal/mol)

| isomer | energy |
|---|---|
| C=C(OC)C(C)/C=C\N | 0.0 |
| C=CC(CCC=N)OC | 6.6 |
| CO[C@H]1C[C@H](C=N)[C@@H]1C | 6.8 |
| C=CC(C/C=C/N)OC | 7.9 |

---

| isomer | energy |
|---|---|
| C/N=C/C(F)C#N | 0.0 |
| Cn1[c-][nH+]c(F)c1 | 8.2 |
| CN(C#N)/C=C/F | 8.5 |
| C=[N+](C#N)[CH-]CF | 47.0 |

---

| isomer | energy |
|---|---|
| CC/N=C/CCC(C)Cl | 0.0 |
| CC/N=C/CC(C)CCl | 1.4 |
| CCN/C=C/CC(C)Cl | 3.4 |

---

| isomer | energy |
|---|---|
| O=C(CO)CCBr | 0.0 |
| OC/C(O)=C/CBr | 10.1 |
| OC/C(O)=C\CBr | 11.7 |
| O/C=C(/O)CCBr | 13.2 |

---

| isomer | energy |
|---|---|
| C#CC1(S)C=C(C=O)C1 | 0.0 |
| SC1=C=CC2OC=C2C1 | 22.4 |
| C#C[C@]1(S)CC2=CO[C@@H]21 | 46.8 |

---

| isomer | energy |
|---|---|
| COC(=O)/N=C\CN | 0.0 |
| COC(O)/N=C\C=N | 23.2 |
| COC1N=CCNO1 | 50.5 |
| CO/C=N/C/C=[NH+]\[O-] | 54.2 |
| CO/C=N/CCN=O | 60.3 |
| COC#[N+][CH-]CNO | 90.5 |